Lowest calculated barriers found (gas phase, electronic energies)

{
  "reactant": "CC1=C(S)C=CCO1",
  "reactions_ev": [
    {
      "product": "C=C/C=C(/S)C(C)=O",
      "barrier": 1.12,
      "reaction_energy": 0.04,
      "error": 0.02,
      "type": "ring opening"
    },
    {
      "product": "CC1OC=CC=C1S",
      "barrier": 2.05,
      "reaction_energy": -0.02,
      "error": 0.02,
      "type": "[1,5] hydrogen shift"
    },
    {
      "product": "C[C@]12OC=C[C@H]1[C@@H]2S",
      "barrier": 2.38,
      "reaction_energy": 0.56,
      "error": 0.03
    },
    {
      "product": "CC1OCC=CC1=S",
      "barrier": 2.6,
      "reaction_energy": -0.02,
      "error": 0.03,
      "type": "[1,3] hydrogen shift"
    },
    {
      "product": "C=C1OCCC=C1S",
      "barrier": 2.93,
      "reaction_energy": 0.07,
      "error": 0.02,
      "type": "[1,5] hydrogen shift"
    }
  ]
}
{
  "reactant": "CC1C=C(C=O)C1",
  "reactions_ev": [
    {
      "product": "C=C(C=O)/C=C/C",
      "barrier": 1.44,
      "reaction_energy": -0.45,
      "error": 0.01,
      "type": "ring opening"
    },
    {
      "product": "C=C(C=O)/C=C\\C",
      "barrier": 1.7,
      "reaction_energy": -0.35,
      "error": 0.02,
      "type": "ring opening"
    },
    {
      "product": "O/C=C1/C[C@H]2C[C@@H]12",
      "barrier": 3.26,
      "reaction_energy": 0.77,
      "error": 0.01
    },
    {
      "product": "CC1=C/C(=C/O)C1",
      "barrier": 3.38,
      "reaction_energy": 0.34,
      "error": 0.01,
      "type": "[1,5] hydrogen shift"
    }
  ]
}